Calculated reactions, lowest barriers found (electronic energies, gas phase; relative to separate molecules; products apart, ions in contact; closed-shell steps only)

C=C(Br)CCS.N/C(=C\F)CS
- C[C@](Br)(CCS)[C@@H](F)C(=N)CS: barrier 43.7 ± 0.8 kcal/mol; ΔE = -20.3 ± 0.8 kcal/mol  (addition)
- CC(Br)(CCS)SC/C(N)=C/F: barrier 48.6 ± 2.2 kcal/mol; ΔE = -22.5 ± 0.8 kcal/mol  (addition)

* * *

C=NOC(O)OCO
- C=[NH+][O-].O=COCO: barrier 23.1 ± 0.6 kcal/mol; ΔE = +11.2 ± 0.6 kcal/mol
- C=NOC=O.OCO: barrier 44.1 ± 0.6 kcal/mol; ΔE = +6.5 ± 0.6 kcal/mol
- CN=O.O=COCO: barrier 47.3 ± 0.6 kcal/mol; ΔE = +13.2 ± 0.6 kcal/mol
- C=NOC(O)O.C=O: barrier 52.2 ± 0.6 kcal/mol; ΔE = +15.1 ± 0.6 kcal/mol  (loss of formaldehyde)

* * *

C=C(C)N(C(C)=S)C(C)(N)N
- C=C(C)/N=C(\C)[S-].CC(N)=[NH2+]: barrier 9.0 ± 0.8 kcal/mol; ΔE = +8.2 ± 0.8 kcal/mol  (dissociation)
- C=C(C)N(C(=C)S)C(C)(N)N: barrier 61.2 ± 0.8 kcal/mol; ΔE = +18.5 ± 0.8 kcal/mol  ([1,3] hydrogen shift)
- C=C(C)N(C(=C)N)C(C)=S.N: barrier 71.7 ± 0.8 kcal/mol; ΔE = +16.4 ± 0.8 kcal/mol  (loss of ammonia)
- C.C=C(C)N(C(=N)N)C(C)=S: barrier 85.7 ± 0.8 kcal/mol; ΔE = +6.4 ± 0.8 kcal/mol  (loss of methane)

* * *

CC/C=C(\C=N\C)CN
- C/C=C/C(=C\NC)CN: barrier 35.6 ± 0.6 kcal/mol; ΔE = +4.2 ± 0.6 kcal/mol  ([1,5] hydrogen shift)

* * *

CC#C/C(CF)=C(/O)F
- C=C(C#CC)C(=O)F.F: barrier 22.7 ± 0.6 kcal/mol; ΔE = -9.1 ± 0.6 kcal/mol  (loss of hydrogen fluoride)
- CC#CC(=C=O)CF.F: barrier 52.1 ± 0.6 kcal/mol; ΔE = +10.9 ± 0.6 kcal/mol  (loss of hydrogen fluoride)
- C=C(C#CC)C(O)(F)F: barrier 56.8 ± 0.6 kcal/mol; ΔE = -12.0 ± 0.6 kcal/mol  ([1,3] shift of a group)
- CC=C=C(CF)C(=O)F: barrier 73.8 ± 0.6 kcal/mol; ΔE = -18.4 ± 0.6 kcal/mol  ([1,5] hydrogen shift)
- C/C=C1\C(=C(\O)F)C1F: barrier 84.7 ± 2.1 kcal/mol; ΔE = +19.9 ± 0.6 kcal/mol

* * *

Cn1[nH]occ(C=O)o1
- CN=N.O=CC(=O)C=O: barrier 14.4 ± 0.7 kcal/mol; ΔE = -38.6 ± 0.6 kcal/mol  (retro-[4+2] cycloaddition)

* * *

N[C@H]1CO[C@@](Cl)(C=O)C1
- N[C@H]1CO[C@]2(C1)O[C@H]2Cl: barrier 36.9 ± 0.6 kcal/mol; ΔE = +17.0 ± 0.6 kcal/mol
- O[C@@H]1N[C@H]2CO[C@]1(Cl)C2: barrier 38.1 ± 0.6 kcal/mol; ΔE = +0.1 ± 0.6 kcal/mol
- Cl.NC1COC(=C=O)C1: barrier 52.3 ± 0.6 kcal/mol; ΔE = +31.7 ± 0.6 kcal/mol  (loss of hydrogen chloride)
- N.O=CC1(Cl)C=CCO1: barrier 62.5 ± 0.6 kcal/mol; ΔE = +15.8 ± 0.6 kcal/mol  (loss of ammonia)
- NC(C=O)C/C(Cl)=C\O: barrier 63.2 ± 0.6 kcal/mol; ΔE = +10.4 ± 0.6 kcal/mol
- N[C@H]1CO[C@H](C=O)[C@@H]1Cl: barrier 68.2 ± 0.7 kcal/mol; ΔE = +4.7 ± 0.6 kcal/mol
- N[C@@H]1C=C([C@H](O)Cl)OC1: barrier 87.4 ± 0.6 kcal/mol; ΔE = +6.2 ± 0.6 kcal/mol
- NC(/C=C(\Cl)C=O)CO: barrier 89.0 ± 0.6 kcal/mol; ΔE = +9.7 ± 0.6 kcal/mol
- CC(Cl)(C=O)OCC=N: barrier 101.7 ± 0.6 kcal/mol; ΔE = +13.9 ± 0.6 kcal/mol
- COC(Cl)(C=O)CC=N: barrier 103.3 ± 0.6 kcal/mol; ΔE = +16.2 ± 0.6 kcal/mol

* * *

CC/C(B(C)N)=C(\N=O)OC
- C/C=C(B(C)N)/C(=N\O)OC: barrier 19.5 ± 2.1 kcal/mol; ΔE = -20.1 ± 2.1 kcal/mol  ([1,5] hydrogen shift)
- C=[O+]C(=N\O)/C(CC)=[B-](\C)N: barrier 49.1 ± 2.2 kcal/mol; ΔE = +38.1 ± 2.1 kcal/mol  ([1,5] hydrogen shift)
- CCC(C)(B(C)N)C(=O)N=O: barrier 67.4 ± 2.1 kcal/mol; ΔE = -16.7 ± 2.1 kcal/mol  ([1,3] shift of a group)
- COC1=NOCCC1B(C)N: barrier 68.2 ± 2.1 kcal/mol; ΔE = -26.7 ± 2.1 kcal/mol
- C=O.CC/C(=C\N=O)B(C)N: barrier 96.9 ± 2.1 kcal/mol; ΔE = +11.2 ± 2.1 kcal/mol  (loss of formaldehyde)

* * *

C=CO[C@]1(C)C[C@@]1(C)S
- C/C(S)=C(/C)CCC=O: barrier 51.1 ± 0.6 kcal/mol; ΔE = -23.8 ± 0.6 kcal/mol
- C=C1CC1(C)S.CC=O: barrier 57.2 ± 0.6 kcal/mol; ΔE = +18.3 ± 0.6 kcal/mol  (loss of acetaldehyde)
- C=COC(C)CC(C)=S: barrier 57.8 ± 0.6 kcal/mol; ΔE = -10.2 ± 0.6 kcal/mol
- C[C@@]1(S)C[C@H]2C[C@]1(C)O2: barrier 69.9 ± 2.1 kcal/mol; ΔE = -16.5 ± 0.6 kcal/mol
- C#C.C[C@@]1(O)C[C@@]1(C)S: barrier 83.1 ± 0.6 kcal/mol; ΔE = +33.1 ± 0.6 kcal/mol  (loss of acetylene)
- C[C@@H]1C[C@@]2(S)C[C@@]2(C)O1: barrier 89.7 ± 0.7 kcal/mol; ΔE = -19.5 ± 0.6 kcal/mol

* * *

CCN(N)C(=O)N(C)C
- CCN1NC1(O)N(C)C: barrier 59.0 ± 0.6 kcal/mol; ΔE = +33.8 ± 0.6 kcal/mol
- CCN(NC)C(=O)NC: barrier 81.0 ± 0.6 kcal/mol; ΔE = -4.3 ± 0.6 kcal/mol
- C=NC.CCN(N)C=O: barrier 100.6 ± 0.6 kcal/mol; ΔE = +27.1 ± 0.6 kcal/mol

* * *

CC1=C(O)C(=N)C(Br)CP1
- CC1=C([O-])C(=[NH2+])C(Br)CP1: barrier 17.7 ± 0.8 kcal/mol; ΔE = +14.9 ± 0.8 kcal/mol  ([1,4] hydrogen shift)
- C[C@H]1P2C[C@H](Br)C(=N)[C@]12O: barrier 51.2 ± 2.1 kcal/mol; ΔE = +10.1 ± 0.7 kcal/mol
- C[C@H]1PC[C@H](Br)C2=N[C@@]21O: barrier 98.8 ± 0.7 kcal/mol; ΔE = +39.5 ± 0.7 kcal/mol
- C/C(PCCBr)=C(\O)C#N: barrier 107.7 ± 0.7 kcal/mol; ΔE = +14.6 ± 0.7 kcal/mol

* * *

CC(N)C12[CH-][S+]1O2.OC=C1CNC1
- C/C(N)=C1/OS[C@H]1[C@@H](O)C1CNC1: barrier 36.9 ± 0.9 kcal/mol; ΔE = -28.4 ± 0.9 kcal/mol